Calculated relative energies of isomers, kcal/mol (gas phase, no zero-point energy; best shapes found; ±0.6 kcal/mol)

CCCC(=O)C(N)=O  0
CCCC(=O)C(=N)O  11
N=C(O)C1(O)CCC1  28
N/C(O)=C1\CCCO1  29
CCCC1(O)OC1=N  43
CCCC1(O)NC1=O  44

---

C=C(N)/C(C)=C/C(=N)Br  0
C=C(N)/C(C)=C\C(=N)Br  2
C/C(C#CN)=C(\N)CBr  20
C=C(N)C(C)=C=C(N)Br  20